[R]CNC(=O)CN (loss of methylamine): computed barriers for 40 substituents R (gas phase, no zero-point energy; products apart; closed-shell steps only; lowest routes found; from a machine-learned potential, ±0.6 kcal/mol)

R = methylthio: CSCNC(=O)CN → CN.CSCN=C=O

barrier, reaction energy (kcal/mol)
ethyl: 89, +21
bromo: 91, +25
silyl: 93, +22
methylthio: 93, +23
isopropenyl: 89, +22
dimethylamino: 89, +20
chloro: 95, +25
tert-butyl: 105, +21
2-furyl: 107, +22
cyano: 107, +25
chloromethyl: 90, +23
methyl: 89, +21
methoxy: 108, +23
mercapto: 95, +24
4-pyridyl: 90, +23
dimethylphosphino: 106, +22
4-chlorophenyl: 107, +23
4-methoxyphenyl: 94, +22
vinyl: 106, +22
H: 94, +22
cyclopropyl: 105, +21
cyclobutyl: 89, +22
4-fluorophenyl: 90, +23
phenoxy: 91, +24
cyanomethyl: 91, +25
formyl: 95, +22
2-oxopropyl: 106, +22
phenyl: 90, +23
trimethylsilyl: 105, +22
trifluoromethoxy: 96, +24
oxiranyl: 90, +22
benzyl: 89, +21
dihydroxyboryl: 96, +23
carbamoyl: 96, +22
allyl: 105, +21
aminomethyl: 89, +21
2-thienyl: 89, +23
acetoxy: 93, +24
fluoromethyl: 91, +23
difluoromethyl: 91, +24